Calculated reactions, lowest barriers found (gas phase, electronic energies; products apart; closed-shell steps only; ±0.03 eV)

reactant: CC[C@@H]1[C@H](C)/C(=N\C)C1(C)C
product: C/C=C\CC.CN=C=C(C)C
barrier: 2.91 eV
reaction energy: 1.38 eV